Calculated relative energies of isomers, kcal/mol (gas phase, electronic energies; best shapes found; from a machine-learned potential, ±0.6 kcal/mol)

| isomer | energy |
|---|---|
| N#CC(=O)C1=NCS1 | 0.0 |
| C=NOC(=C=S)C#N | 49.0 |
| N#CC1=C2SCN2O1 | 77.8 |

---

| isomer | energy |
|---|---|
| C/C=C/C(=C\S)OC | 0.0 |
| CC/C=C(/C=S)OC | 1.8 |
| CCC1SC=C1OC | 2.0 |
| CO/C(=C\S)C1CC1 | 11.6 |

---

| isomer | energy |
|---|---|
| CC(=O)NC(Cl)Cc1ccco1 | 0.0 |
| C/C(O)=N\C(Cl)Cc1ccco1 | 12.6 |
| CC(=O)N1[C@@H](Cl)C[C@@]12C=CCO2 | 22.9 |
| C=C(O)NC(Cl)Cc1ccco1 | 24.7 |

---

| isomer | energy |
|---|---|
| C[C@@H]1B(N)ONC[C@H]1F | 0.0 |
| C=NOB(N)C(C)CF | 7.6 |
| CC(CF)B1NCNO1 | 11.9 |